CC(=O)NC1CCC1 with 6 partners: lowest calculated barriers found (gas phase, no zero-point energy; reactants and products apart; closed-shell steps only; from a machine-learned potential)

| partner | products | barrier (kcal/mol) | reaction energy (kcal/mol) |
|---|---|---|---|
| hydrogen cyanide | C=C(NC1CCC1)OC=N | 45.2 ± 0.7 | +16.6 ± 0.7 |
| dimethylamine | C.CN(C)C(=O)NC1CCC1 | 70.7 ± 0.8 | -9.2 ± 0.8 |
| 1,3-butadiene | C/C=C\CCC(=O)NC1CCC1 | 52.6 ± 2.2 | -21.9 ± 0.8 |
| hydrogen bromide | Br.CCC/C=N/C(C)=O | 48.7 ± 0.6 | +0.5 ± 0.6 |
| methanethiol | CSC(C)(O)NC1CCC1 | 31.3 ± 0.7 | +4.9 ± 0.7 |
| silane | CC(NC1CCC1)O[SiH3] | 33.0 ± 0.7 | -23.3 ± 0.6 |